Lowest calculated barriers found (gas phase, electronic energies; from a machine-learned potential, ±0.7 kcal/mol)

# NC(=O)c1cccc([O-])c1

| product | barrier (kcal/mol) | reaction energy (kcal/mol) | kind |
|---|---|---|---|
| N=C(O)c1cccc([O-])c1 | 42.4 | +11.2 | [1,3] hydrogen shift |
| NC(=O)c1[c-]c(O)ccc1 | 50.4 | +27.9 | [1,3] hydrogen shift |
| NC(=O)c1cc[c-]c(O)c1 | 56.3 | +37.4 | [1,3] hydrogen shift |
| N=C([O-])c1cccc(O)c1 | 67.9 | +10.3 | hydrogen shift |
| N/C([O-])=C1\C=C=CC(O)=C1 | 144.4 | +48.1 | [1,4] hydrogen shift |
| N/C([O-])=C1/C=C=CC(O)=C1 | 146.3 | +50.2 | [1,4] hydrogen shift |